[1,3] hydrogen shift, calculated barrier (gas phase, no zero-point energy; closed-shell steps only; machine-learned potential, ±0.03 eV)

barrier in eV
C/C=N/C(C)CF | C=CNC(C)CF | 2.98
C=C(O)C(=S)C(S)NC | C=C(O)C(=S)C([S-])[NH2+]C | 1.14
C=C(S)C1[BH-](CN)[S+]1C | CC(=S)C1[BH-](CN)[S+]1C | 2.50
ClC1=C2CC=C2CC1 | ClC1CCC2=CC=C21 | 3.82
CC/C=C(\C)NC | CCC/C(C)=N/C | 2.65
CN=C=C(N)C(N)(N)F | C/N=C\C(=N)C(N)(N)F | 2.89